Ring closure (ring of 4): 6 computed examples (electronic energies, gas phase; closed-shell steps only; ±0.6 kcal/mol)

(reaction energy, barrier; kcal/mol)
CCC(=C=O)C(F)=C=O → CCC1=C(F)C(=O)C1=O: -19.1, 17.1
C=C(Br)/N=C(\CC)CN → CCC1(CN)CC(Br)=N1: 0.2, 39.6
CC(=C/N)/C=N/S → CC1=CN(S)C1N: 23.1, 43.8
C/C=C(O)/C(C)=N/O → CC1=C(O)C(C)N1O: 27.6, 47.5
C=NC1=CCC1S → S[C@H]1C[C@H]2CN=C21: 28.6, 52.6
O=[N+]([O-])c1ccc(C[C]O)cc1 → O=[N+]1OC2C=C(C[C]O)C=C[C-]21: 57.7, 67.3